Calculated reaction path (gas phase, electronic energies; from a machine-learned potential, ±0.7 kcal/mol)

C/N=C(C)\C(N)=C/N → C=N/C(C)=C(/N)CN ([1,5] hydrogen shift)

19
reactant, positions in Å
C 1.4 1.1 -1.3
N 0.1 0.6 -1.6
C -0.5 -0.2 -0.7
C -1.9 -0.7 -1.0
C 0.1 -0.6 0.6
N 0.1 -2.0 0.8
C 0.4 0.2 1.6
N 0.3 1.6 1.4
H 2.0 1.0 -2.3
H 1.9 0.5 -0.5
H 1.4 2.1 -1.1
H -1.9 -1.8 -1.0
H -2.6 -0.4 -0.3
H -2.2 -0.4 -2.0
H 0.7 -2.5 0.1
H 0.4 -2.3 1.7
H 0.7 -0.1 2.5
H -0.3 2.0 0.7
H -0.0 2.1 2.3

19
transition state, 39 kcal/mol above the reactant
C 1.3 1.2 -1.2
N 0.4 0.4 -1.7
C -0.5 -0.2 -0.9
C -1.6 -1.1 -1.5
C -0.2 -0.4 0.5
N -0.7 -1.6 1.1
C 0.7 0.4 1.2
N 0.4 1.8 1.4
H 2.2 1.3 -1.8
H 1.6 0.6 0.1
H 1.0 2.1 -0.6
H -1.2 -2.1 -1.7
H -2.5 -1.1 -0.9
H -1.8 -0.7 -2.5
H -0.7 -2.4 0.5
H -0.3 -1.8 2.0
H 1.3 -0.1 2.0
H -0.5 1.9 1.8
H 1.1 2.2 2.0

19
product, 5 kcal/mol relative to the reactant
C 0.7 1.6 -1.6
N 0.6 0.4 -1.8
C -0.2 -0.4 -0.9
C -1.2 -1.3 -1.6
C -0.0 -0.4 0.4
N -0.9 -1.1 1.3
C 1.1 0.3 1.1
N 0.6 1.5 1.8
H 1.3 2.2 -2.2
H 1.9 0.6 0.4
H 0.2 2.1 -0.7
H -1.4 -2.2 -1.1
H -2.2 -0.7 -1.7
H -0.9 -1.5 -2.7
H -1.6 -1.7 0.8
H -0.4 -1.7 1.9
H 1.5 -0.4 1.8
H -0.3 1.2 2.3
H 1.2 1.8 2.4

Changing bonds at start, saddle and product (Å; atoms numbered as listed): C1–H10 1.09, 1.38, 2.55; C7–H10 2.63, 1.41, 1.09


CSN(C)NC#CCC(=O)Cl → C=NSC.N=C=CCC(=O)Cl

20
reactant, positions in Å
C -0.8 -1.2 -1.9
S 0.9 -1.4 -2.4
N 1.8 -1.1 -0.9
C 1.5 -2.0 0.2
N 2.0 0.2 -0.5
C 0.9 0.9 -0.1
C -0.1 1.5 0.3
C -1.2 2.1 0.9
C -1.3 2.0 2.4
O -0.7 1.4 3.1
Cl -2.7 2.9 3.0
H -1.4 -1.6 -2.8
H -1.1 -0.2 -1.7
H -1.1 -1.8 -1.1
H 0.5 -1.7 0.7
H 2.3 -1.9 0.9
H 1.4 -3.0 -0.1
H 2.6 0.7 -1.2
H -1.2 3.2 0.7
H -2.1 1.8 0.4

20
transition state, 32 kcal/mol above the reactant
C -0.7 -1.6 -2.1
S 1.1 -1.6 -2.3
N 1.8 -1.4 -0.8
C 1.0 -1.4 0.3
N 2.3 1.0 -0.8
C 1.2 1.3 -0.3
C 0.1 1.3 0.3
C -1.1 1.9 1.0
C -0.9 1.7 2.5
O -0.1 1.1 3.1
Cl -2.3 2.4 3.4
H -1.1 -1.6 -3.2
H -1.1 -0.7 -1.6
H -1.0 -2.5 -1.6
H 0.4 -0.4 0.4
H 1.6 -1.6 1.2
H 0.2 -2.2 0.2
H 2.3 0.8 -1.8
H -1.1 2.9 0.9
H -2.0 1.4 0.8

20
product, -26 kcal/mol relative to the reactant
C -0.8 -1.2 -2.0
S 0.8 -0.9 -2.6
N 1.9 -1.8 -1.6
C 1.5 -2.4 -0.6
N 2.4 1.3 -0.2
C 1.3 1.0 0.5
C 0.3 0.8 1.2
C -1.0 1.6 1.0
C -1.4 2.2 2.3
O -1.0 2.1 3.4
Cl -2.9 3.2 2.1
H -1.5 -0.7 -2.6
H -0.9 -0.8 -1.0
H -1.1 -2.3 -2.0
H 0.3 0.0 2.0
H 2.2 -2.9 0.1
H 0.4 -2.5 -0.2
H 2.5 0.8 -1.0
H -0.9 2.4 0.3
H -1.8 1.0 0.7

Changing bonds at start, saddle and product (Å; atoms numbered as listed): N3–N5 1.43, 2.38, 3.41; C4–H15 1.09, 1.17, 3.66; C7–H15 3.22, 1.75, 1.08